Loss of hydrogen fluoride, calculated reaction energy and barrier (gas phase, no zero-point energy; products apart; closed-shell steps only; from a machine-learned potential, ±0.6 kcal/mol)

(reaction energy, barrier; kcal/mol)
FN1C[C@H]1[C@@H]1CO1 | C1N=C1C1CO1.F | -22.9 | 58.3
FN1C[C@H]1[C@@H]1CO1 | C1=N[C@@H]1[C@@H]1CO1.F | -20.6 | 56.1
CS(=O)N1CC1C(F)(F)F | CS(=O)N1CC1=C(F)F.F | 46.1 | 86.2
CC(C)COCC(=O)F | CC(C)COC=C=O.F | 39.6 | 67.2
C=CC1CN1F | C=CC1=NC1.F | -27.5 | 54.3
FN1CC1C(F)(F)F | F.FC(F)(F)C1C=N1 | -22.7 | 57.8
N#CC1=COCC1(F)Cl | F.N#Cc1cocc1Cl | 0.0 | 55.2
CS(=O)(=O)C1CN1F | C#[N+]C=S(C)(=O)[O-].F | -12.1 | 42.5
CO/C=C/[N+](C)(C)[C-](F)F | CO/C=C1\[C-](F)[N+]1(C)C.F | 26.5 | 66.3
C=C(F)C(Br)CC | C#CC(Br)CC.F | 28.2 | 77.7
FC1C=NCCO1 | C1=COCC=N1.F | 14.4 | 61.5
CCOC1=CC(F)CNC1 | CCOC1=CNCC=C1.F | 13.2 | 53.0
C/C=N/[C@H]([SiH2]N)[C@@H](O)F | C/C=N/C(=C/O)[SiH2]N.F | 14.7 | 58.4
CCN(N)C[C@](C)(N)[C@@H](N)F | CCN(N)CC(C)(N)C=N.F | 16.4 | 45.4
CC1=CC=C(O)[C@H]([C@H](O)F)O1 | CC1=CC=C(O)C(C=O)O1.F | 11.6 | 44.1